Substitution at carbon, calculated barrier and reaction energy (gas phase, electronic energies; relative to the pair in contact; products in contact; closed-shell steps only; machine-learned potential)

barrier, reaction energy in kcal/mol
C=C(C)CN=C=O.C[O-]>>C=C(C)COC.N#C[O-]  13.9 ± 0.6  -28.4 ± 0.6
C=[O+]C.O=C=NCCC(=O)O>>C=O.C[OH+]C(=O)CCN=C=O  18.1 ± 0.8  6.0 ± 0.8
O=C=NCc1ccc(C(F)(F)F)cc1.[OH-]>>N#C[O-].OCc1ccc(C(F)(F)F)cc1  19.2 ± 1.1  -30.3 ± 1.1
O=C=NCCCl.[Br-]>>O=C=NCCBr.[Cl-]  20.5 ± 0.5  6.3 ± 0.6
C=C[O-].CC(=O)OCN=C=O>>C=COCN=C=O.CC(=O)[O-]  23.1 ± 0.8  -13.3 ± 0.8
C[S-].O=C=NCCc1ccccc1>>CSCCc1ccccc1.N#C[O-]  23.3 ± 0.9  -16.1 ± 0.9
CC(C)(C)CN=C=O.[CH2-]C#N>>CC(C)(C)CCC#N.N#C[O-]  24.1 ± 0.8  -38.5 ± 0.8
COCN=C=O.[Br-]>>COCBr.N#C[O-]  25.7 ± 0.5  16.3 ± 0.6
O=C=NCc1cccs1.[C-]#N>>N#CCc1cccs1.N#C[O-]  27.9 ± 0.8  -23.9 ± 0.8
CSCN=C=O.[CH2-]C#N>>C[S-].N#CCCN=C=O  28.8 ± 0.6  -22.9 ± 0.6
O=C=NC[N+](=O)[O-].[Cl-]>>O=C=NCCl.O=N[O-]  28.8 ± 0.6  15.4 ± 0.6
C#CCCN=C=O.O=N[O-]>>C#CCCON=O.N#C[O-]  30.2 ± 0.7  4.8 ± 0.7
C#CCN=C=O.[Br-]>>C#CCBr.N#C[O-]  30.7 ± 0.5  18.4 ± 0.6
CSCN=C=O.[Cl-]>>CSCCl.N#C[O-]  32.9 ± 0.5  11.6 ± 0.5
CSCN=C=O.[Cl-]>>CCl.O=C=NC[S-]  34.0 ± 0.5  23.8 ± 0.5
O=C=NCF.[Br-]>>FCBr.N#C[O-]  35.9 ± 0.4  23.2 ± 0.5
CS(=O)(=O)CN=C=O.[Br-]>>CS(=O)[O-].O=C=NCBr  41.3 ± 0.7  26.8 ± 0.8
CS(=O)(=O)CN=C=O.[Cl-]>>CS(=O)(=O)CCl.N#C[O-]  41.3 ± 0.7  21.4 ± 0.7
NC(=O)CN=C=O.[Cl-]>>N#C[O-].NC(=O)CCl  42.6 ± 0.6  15.1 ± 0.6
C=[O+]C.O=C=NC[SiH3]>>C=O.C[O+]=C=NC[SiH3]  49.2 ± 0.6  6.0 ± 0.6
C=[O+]C.O=C=NCC=O>>C/[O+]=C/CN=C=O.C=O  53.3 ± 0.6  5.6 ± 0.6
O=C=NCC(F)(F)F.[N-]=[N+]=[N-]>>F[C-](F)F.[N-]=[N+]=NCN=C=O  69.2 ± 0.8  51.8 ± 0.8
C=[N+]([O-])[O-].SCC1CO1>>C=[N+]([O-])OCC1CO1.[SH-]  69.4 ± 0.6  18.6 ± 0.6
O=C=NCCC(=O)O.[Br-]>>O=C=NCCBr.O=[C-]O  72.9 ± 0.7  66.6 ± 0.9
C#CCCN=C=O.O=N[O-]>>O=C=NCON=O.[CH-]=C=C  88.7 ± 0.7  49.2 ± 0.7